[1,2] shift of a group, calculated (gas phase, no zero-point energy; closed-shell steps only; ±3 kJ/mol)

(barrier, reaction energy; kJ/mol)
C=C1O[C@H](C)[C@@]1(C#N)N=O | C=C1OC(C)[N+]([O-])=C1C#N | 154 | -132
COC#CC(O)Cl | CO[C]/C(Cl)=C\O | 156 | 50
O=C(CCF)SCBr | [CH2-][S+](Br)C(=O)CCF | 192 | 131
CC(=O)SCCl | [CH2-][S+](Cl)C(C)=O | 213 | 148
COP(=O)(OC)OC[N+](=O)[O-] | COP(=O)(OC)OCON=O | 248 | -9
CC(=O)SC[N+](=O)[O-] | CC(=O)SCON=O | 260 | 3
O=C(C[N+](=O)[O-])SCCO | O=NOCC(=O)SCCO | 278 | -4
CSC(=O)C[N+](=O)[O-] | CSC(=O)CON=O | 283 | -6
C#CCCSC(=O)C[N+](=O)[O-] | C#CCCSC(=O)CON=O | 285 | -1
O=C(C[N+](=O)[O-])SC[SiH3] | O=NOCC(=O)SC[SiH3] | 285 | -6
N#CCC(C=[N+]([O-])[O-])CCl | N#CCC([CH-]ON=O)CCl | 320 | 164
N#CSC1=NOCC1 | N#CSN1[C]CCO1 | 331 | 216